Substituent effects on [R]C(C=CP(C)C)OC=C ([3,3] sigmatropic shift), computed (electronic energies, gas phase; lowest routes found; from a machine-learned potential, ±0.8 kcal/mol)

R = bromo: C=COC(Br)/C=C/P(C)C → CP(C)C(/C=C/Br)CC=O

R,barrier / kcal/mol,reaction energy / kcal/mol
bromo,35.3,-13.5
propynyl,28.3,-21.8
hydroxymethyl,36.2,-13.2
methoxy,28.3,-12.2
fluoromethyl,30.4,-16.7
H,36.4,-15.3